Addition, calculated barrier and reaction energy (gas phase, no zero-point energy; relative to separate molecules; closed-shell steps only)

barrier, reaction energy in kJ/mol
- C=C/C=C/C1CO1.c1cc[nH]c1 → C[C@@H](/C=C/[C@@H]1CO1)[C@@H]1C=CN=C1: 198 ± 4, -14 ± 4
- C=C/C=C/N(C)C.F → CN(C)C/C=C/CF: 297 ± 3, -10 ± 2
- C=C(C)CCl.C=COC → COCCC/C(C)=C\Cl: 165 ± 3, -88 ± 3
- C#N.C=CC → C=CCC=N: 147 ± 2, -32 ± 1
- C/C=C\C=O.c1cc[nH]c1 → CC(/C=C\O)c1cc[nH]c1: 151 ± 3, -68 ± 3
- C=C(C)C1CCC1.C=COC → C=C(CC(C)OC)C1CCC1: 164 ± 2, -89 ± 2